Substituent effects on [R]C=CCCl with 1,3-butadiene ([4+2] cycloaddition), calculated (electronic energies, gas phase; relative to separate molecules; lowest routes found; from a machine-learned potential, ±0.8 kcal/mol)

R = propargyl: C#CC/C=C/CCl.C=CC=C → C#CC[C@@H]1CC=CC[C@H]1CCl

R,barrier relative to R = H / kcal/mol,reaction energy / kcal/mol
trifluoromethoxy,+0.9,-48.1
chloro,+1.4,-48.3
H,0.0,-45.4
cyclopropyl,+3.4,-43.4
hydroxymethyl,+1.1,-43.9
benzyl,+4.1,-44.6
propargyl,+1.5,-43.8
(R = H: 21.7 kcal/mol)